Addition: 10 computed examples (gas phase, no zero-point energy; relative to separate molecules; closed-shell steps only; machine-learned potential)

barrier, reaction energy in kcal/mol
- C=CNC(=O)O.CC(C)(C)NS → CC(CC(C)(C)NS)NC(=O)O: 94.3 ± 0.8, -20.2 ± 0.8
- C=CNC(=O)O.CC(C)(C)NS → CC(C)(C)NSCCNC(=O)O: 37.8 ± 0.9, -24.2 ± 0.8
- P.S=C=S → PSC=S: 60.8 ± 0.3, -3.7 ± 0.3
- C=CN/N=C/O.CN1C(=O)C1=S → C=CNN(C=O)C1(O)C(=S)N1C: 5.2 ± 0.8, -24.0 ± 0.8
- C/C(S)=C/P.O=CC1=CCP1 → C[C@@](S)(C=P)[C@@H](O)C1=CCP1: 24.5 ± 0.8, -11.8 ± 0.8
- C=CO.S=C=S → C=COC(=S)S: 49.0 ± 0.4, +7.3 ± 0.4
- Br.S=C=S → S=C(S)Br: 39.1 ± 0.3, +11.4 ± 0.4
- BC(=C)SN=C.C=C(F)C(=S)Cl → C=NSC(=C)BC/C(F)=C(\S)Cl: 10.9 ± 0.8, -30.6 ± 0.8
- C=CC=C.S=C=S → C=C=CCSC=S: 57.0 ± 0.5, +20.0 ± 0.5
- C=CC/C=N\C.OC/C(Br)=N/P → C/N=C\C[C@@H](C)[C@@](Br)(CO)N=P: 32.2 ± 0.8, -19.3 ± 0.8